Isomers by computed energy, kcal/mol (gas phase, no zero-point energy; best shapes found; from a machine-learned potential, ±0.6 kcal/mol)

| isomer | energy |
|---|---|
| C/C=C\[C@@H]1CC[C@@H](Cl)C1 | 0.0 |
| C=CC[C@H]1CC[C@@H](Cl)C1 | 1.6 |
| C[C@H]1C[C@]12CC[C@@H](Cl)C2 | 6.2 |

---

| isomer | energy |
|---|---|
| C=C1CC(C)(C)OC1=S | 0.0 |
| CC1(C)C=C(C=S)CO1 | 14.7 |
| CC1(C)CC(=C=S)CO1 | 21.0 |
| CC(C)=CC(=C=S)CO | 30.3 |
| C=C(C)CC(=C=S)CO | 33.6 |
| C=C(C=S)COC(=C)C | 35.8 |

---

| isomer | energy |
|---|---|
| COCC[SiH2]ON=O | 0.0 |
| COCC[SiH2][N+](=O)[O-] | 15.2 |
| COC1C[SiH2]N(O)O1 | 23.6 |

---

| isomer | energy |
|---|---|
| FC1NCPCO1 | 0.0 |
| C=PCNC(O)F | 9.1 |
| OCPC/N=C\F | 10.2 |
| OCPC/N=C/F | 11.1 |
| C=NC(F)OCP | 22.0 |

---

| isomer | energy |
|---|---|
| C/C=C/N=N | 0.0 |
| CC1C=NN1 | 9.3 |
| CC1=[NH+][N-]C1 | 34.7 |

---

| isomer | energy |
|---|---|
| O/C=C/N=C/CF | 0.0 |
| C=C(F)/N=C\CO | 2.2 |
| OC/C=N\C=C/F | 7.6 |
| O/C=C/N1CC1F | 18.8 |

---

| isomer | energy |
|---|---|
| CCC[SiH](N)O | 0.0 |
| CCCO[SiH2]N | 19.3 |
| N[SiH2]CCCO | 45.4 |

---

| isomer | energy |
|---|---|
| CC(C)[SiH]1CCC=N1 | 0.0 |
| CC(C)[SiH2]CCC#N | 14.5 |
| CC(C)[SiH2]CC=C=N | 40.8 |

---

| isomer | energy |
|---|---|
| S=CNC1=NCSS1 | 0.0 |
| S=C/N=C1/NCSS1 | 1.8 |
| N#C/N=C\SCSS | 17.0 |
| S=CN=C=NCSS | 25.7 |
| SSC/N=C1\N=CS1 | 30.9 |

---

| isomer | energy |
|---|---|
| Fc1ccc(C[SiH3])cc1 | 0.0 |
| FC1C=CC(=C[SiH3])C=C1 | 28.6 |
| F[C@@H]1C=C[C@@]2(C=C1)C[SiH2]2 | 42.2 |